Addition: 15 computed examples (electronic energies, gas phase; relative to separate molecules; closed-shell steps only)

(reaction energy; kcal/mol)
- CCO.O=C/C=C\Br → O/C=C\C(Br)CCO: -18.6 ± 0.6
- C=C/C=C/OC.CP(C)CN → CO/C=C/CCNCP(C)C: -13.2 ± 0.8
- Cl.O=C/C=C\Oc1ccccc1 → O=CC(Cl)COc1ccccc1: -11.3 ± 0.8
- NCc1cccs1.c1c[nH]cn1 → NCC1(n2ccnc2)CC=CS1: 0.2 ± 0.8
- C#N.O=C/C=C\B(O)O → C=NC(C=C=O)B(O)O: -2.9 ± 0.6
- CCO.O=C/C=C\Oc1ccccc1 → CCOC(/C=C\O)Oc1ccccc1: -11.8 ± 0.6
- C=C/C=C/OC.C=CC=O → C=CC(=O)C/C=C\COC: -18.0 ± 0.4
- C=CCN.S → NCCCS: -21.0 ± 0.3
- C=CO.O=C/C=C\C1CO1 → O=CC[C@@H](O)/C=C\[C@@H]1CO1: -20.4 ± 0.4
- C=P.CC(=O)CN → CPO/C(C)=C/N: -23.2 ± 0.5
- C=CO.O=C/C=C/OC(F)(F)F → O=CCOC/C=C/OC(F)(F)F: -6.1 ± 0.8
- C#[N+][O-].NCC(F)F → NC(/C=N\O)C(F)F: -32.3 ± 0.6
- CC(=O)/C=C/C=O.P → CC(=O)C(P)CC=O: -24.1 ± 0.6
- C=CO.NCc1ccccc1 → C=C(O)[C@H]1C=C[C@H](CN)C=C1: 9.0 ± 0.8
- O=C/C=C/C(F)F.O=CO → O=COC(/C=C\O)C(F)F: -5.3 ± 0.7